Loss of hydrogen sulfide: 12 computed examples (electronic energies, gas phase; products apart; closed-shell steps only)

(barrier, reaction energy; kcal/mol)
CC[C@](C)(S)[C@H](C)S → C=CC(C)(S)CC.S: 68.8 ± 0.6, 21.1 ± 0.6
CC[C@](C)(S)[C@H](C)S → C/C=C(\C)C(C)S.S: 62.6 ± 0.6, 17.8 ± 0.6
N/C(Cl)=C1/C=NC1S → N=C(Cl)C1=CN=C1.S: 58.5 ± 0.6, 52.2 ± 0.6
CC/N=C(/N)S → CCN=C=N.S: 46.3 ± 0.5, 20.1 ± 0.4
CCC(C)(F)CC(=S)S → CCC(C)(F)C=C=S.S: 69.3 ± 0.6, 29.4 ± 0.6
NC(S)C(=O)O → N=CC(=O)O.S: 46.2 ± 0.4, 18.5 ± 0.4
CC[C@](C)(S)[C@H](C)S → CC/C(C)=C(\C)S.S: 64.7 ± 0.6, 17.1 ± 0.6
O=C1OC(=S)CCC1(S)S → O=C1OC(=S)CCC1=S.S: 42.3 ± 0.7, 20.0 ± 0.7
C=C(N)[C@H](C)C[C@]1(S)CN1 → C=C(N)C(C)CC1=NC1.S: 64.5 ± 0.8, 27.3 ± 0.7
CC(S)CC(=O)NO → C=CCC(=O)NO.S: 75.1 ± 0.6, 23.6 ± 0.6
C=C1NCCN(S)C1C → C=C1NCCN=C1C.S: 64.4 ± 2.1, -1.4 ± 0.7
C[C@H]1O[C@@H]1[C@H](O)S → CC1O/C1=C/O.S: 75.6 ± 2.1, 33.5 ± 0.5